Calculated reactions, lowest barriers found (gas phase, no zero-point energy; ±2 kJ/mol)

Start: N/C=C\C(=O)CCS
1. N=C/C=C(\O)CCS; activation energy 178 kJ/mol   ΔE 68 kJ/mol